BrCC1CO1 with 9 partners: lowest calculated barriers found (gas phase, no zero-point energy; reactants and products apart; closed-shell steps only; machine-learned potential)

| partner | products | barrier (kJ/mol) | reaction energy (kJ/mol) |
|---|---|---|---|
| hydrogen bromide | OC(CBr)CBr | 130 ± 2 | -139 ± 2 |
| hydrogen chloride | OCC(Cl)CBr | 142 ± 2 | -131 ± 2 |
| dimethylborane | C.CB[C@@H](Br)[C@H]1CO1 | 163 ± 2 | -3 ± 2 |
| pyrrole | OCC(CBr)n1cccc1 | 208 ± 3 | -134 ± 3 |
| hydrazoic acid | C=NN=N.O=CCBr | 217 ± 3 | 4 ± 2 |
| N,N-dimethylvinylamine | C[C@@H]([C@@H](Br)[C@H]1CO1)N(C)C | 222 ± 3 | -74 ± 3 |
| hydrogen cyanide | N#CC(CO)CBr | 224 ± 2 | -167 ± 2 |
| 2-methoxybutadiene | C=C[C@@]1(OC)CC[C@H](CBr)O1 | 231 ± 9 | -208 ± 3 |
| 1-methoxybutadiene | C=C[C@@H]1C[C@H](CBr)O[C@H]1OC | 232 ± 3 | -204 ± 3 |